Loss of hydrogen sulfide: 6 computed examples (gas phase, electronic energies; products apart; closed-shell steps only; ±0.6 kcal/mol)

(barrier, reaction energy; kcal/mol)
- O[C@H](S)[C@H]1N[C@H]1F → O=C[C@H]1N[C@H]1F.S: 48.4, 11.2
- O=C(CF)NCS → C=NC(=O)CF.S: 63.1, 33.7
- NC(Br)C1(S)CNC1 → NC(Br)C1=CNC1.S: 71.6, 24.0
- CC(C)CC(=O)NCS → C=NC(=O)CC(C)C.S: 56.8, 30.6
- NC(Br)C1(S)CNC1 → NC(Br)=C1CNC1.S: 78.6, 26.4
- [N-]=[N+]=NCC(=O)NCS → C=NC(=O)CN=[N+]=[N-].S: 61.5, 31.7